Calculated reaction energies (electronic energies, gas phase; reactants and products apart; closed-shell steps only)

Start: C/C=C(\C(C)C)C(C)SC

| product | reaction energy (kcal/mol) | kind |
|---|---|---|
| C/C=C(/CC)C(C)C.C=S | 28.2 ± 0.7 |  |
| C.C=C/C(=C/C)C(C)SC | 20.4 ± 0.7 | loss of methane |
| C.C=C/C(=C\C)C(C)SC | 18.7 ± 0.7 | loss of methane |
| CC(C)[C@H]1[C@H](C)CS[C@@H]1C | -18.3 ± 0.7 |  |
| CC[C@@]1(C(C)C)CS[C@@H]1C | -1.3 ± 0.7 |  |

Start: CSC(N=S)C(=O)C(=N)S

| product | reaction energy (kcal/mol) | kind |
|---|---|---|
| CSC1C(=O)C(=N)S[NH+]1[S-] | 1.1 ± 2.1 |  |
| C=S.N=C(S)C(=O)/C=N/S | 10.8 ± 2.1 |  |
| C=S.N=C(S)C(=O)/C=N\S | 7.4 ± 2.1 |  |
| CSC(N=S)C(=O)C(N)=S | -11.1 ± 2.1 | [1,3] hydrogen shift |

Start: C=C(N)C(=C=O)NN

| product | reaction energy (kcal/mol) | kind |
|---|---|---|
| C=C(N)C(=N)C(N)=O | -56.2 ± 0.6 | [1,3] shift of a group |
| C=C(N)/C(C=O)=N\N | -20.6 ± 0.6 | [1,3] hydrogen shift |
| CC(=N)C(=C=O)NN | -8.2 ± 0.6 | [1,3] hydrogen shift |
| CC1=C(NN)C(=O)N1 | -3.8 ± 0.6 |  |
| C=C(N)C1NNC1=O | -16.2 ± 0.6 |  |
| C=C1NC(=O)C1NN | -14.4 ± 0.6 |  |

Start: CCCC(=C=O)C(C)NO

| product | reaction energy (kcal/mol) | kind |
|---|---|---|
| CCC[C@@H]1C(=O)ON[C@H]1C | -31.7 ± 0.7 |  |
| CCC/C(=C\[O-])C(C)[NH+]=O | 23.0 ± 0.7 | [1,5] hydrogen shift |
| CCC[C@@H]1C(=O)N(O)[C@H]1C | -15.8 ± 0.7 |  |
| CCCC(=C=O)C(C)=N.O | -33.5 ± 0.7 | loss of water |
| CCC/C(C(=O)O)=C(\C)N | -72.1 ± 0.7 |  |
| CC(NO)C1=C(O)CCC1 | -16.4 ± 0.7 |  |

Start: CC(O)(S)Cl.O=C=NN=S

| product | reaction energy (kcal/mol) | kind |
|---|---|---|
| CC(S)(Cl)OC(=O)/N=N\S | -22.9 ± 0.7 | addition |
| CC(O)(Cl)SN(S)N=C=O | -12.2 ± 0.7 | addition |

Start: C=CN(C)C(=O)SN

| product | reaction energy (kcal/mol) | kind |
|---|---|---|
| C/N=C/CC(=O)SN | 6.3 ± 0.6 | [1,3] shift of a group |
| CC1NSC(=O)N1C | -12.7 ± 0.6 |  |
| C=CN(C)C1(O)NS1 | 35.0 ± 0.6 |  |
| C=C[NH+](C)C(=O)N[S-] | 28.2 ± 0.6 |  |
| C#C.C/N=C(\O)SN | 56.7 ± 0.6 | loss of acetylene |

Start: CC1=C(C(C)C(=O)S)N1

| product | reaction energy (kcal/mol) | kind |
|---|---|---|
| C/C=C1\NC1C.O=C=S | -31.7 ± 0.7 |  |
| CC1=C(C(C)C(O)=S)N1 | 2.2 ± 0.6 | [1,3] hydrogen shift |
| CC1=C(C(C)C(O)=[SH+])[N-]1 | 34.4 ± 0.7 | [1,5] hydrogen shift |
| C=C1N[C@@]12[C@@H](C)[C@]2(O)S | 9.9 ± 0.6 |  |
| C/C=C1N=C\1C.O=CS | 5.3 ± 0.6 |  |

Start: NC/C(Cl)=C(/S)OCBr

| product | reaction energy (kcal/mol) | kind |
|---|---|---|
| [NH3+]C/C(Cl)=C(/[S-])OCBr | 13.7 ± 0.6 | [1,5] hydrogen shift |
| NCC(Cl)=C=S.OCBr | 18.7 ± 0.6 |  |
| C=O.NC/C(Cl)=C(/S)Br | 13.8 ± 0.6 | loss of formaldehyde |
| C=N.S/C(=C\Cl)OCBr | 28.8 ± 0.6 |  |

Start: C=C(C(N)=O)C(O)CC(C)=O

| product | reaction energy (kcal/mol) | kind |
|---|---|---|
| C=C(C)O.C=C(C=O)C(N)=O | 23.2 ± 0.8 |  |
| C=C=C(N)O.CC(=O)CC=O | 61.5 ± 0.8 |  |
| CC(=O)CC(O)C(=C=O)CN | 26.2 ± 0.8 | [1,3] shift of a group |
| CC1CC(O)=C(C(N)=O)CO1 | -9.8 ± 0.8 |  |
| C=CC(O)CC(C)=O.N=C=O | 19.5 ± 0.8 | loss of isocyanic acid |

Start: CS/C(=C\F)SN

| product | reaction energy (kcal/mol) | kind |
|---|---|---|
| C/[S+]=C(/CF)S[NH-] | 18.4 ± 0.5 | [1,4] hydrogen shift |
| CNS/C(S)=C/F | 4.5 ± 0.5 |  |
| CS/C(F)=C\SN | 1.3 ± 0.5 |  |

Start: COCC(C)CCCO

| product | reaction energy (kcal/mol) | kind |
|---|---|---|
| C=O.CC(C)CCCO | 8.9 ± 0.4 | loss of formaldehyde |
| C=O.CCC(C)COC | 18.2 ± 0.4 | loss of formaldehyde |
| C=CO.COCC(C)C | 18.4 ± 0.4 |  |
| COC(C)(C)CCCO | -3.2 ± 0.4 |  |
| CO[C@@H]1CCC[C@H]1C.O | -6.6 ± 0.4 | loss of water |

Start: CC(C)=NCN.CC1C=CPN1

| product | reaction energy (kcal/mol) | kind |
|---|---|---|
| CC(C)N(CN)[C@@H]1C=PN[C@H]1C | -13.2 ± 0.8 | addition |
| C[C@@H]1C[C@H](C(C)(C)/N=C\N)PN1 | -28.8 ± 0.8 | addition |